Lowest calculated barriers found (gas phase, electronic energies; products apart; closed-shell steps only)

O=C(O)C[C@@H]1C=CCC[C@@H]1S
1. O.O=C1C[C@@H]2C=CCC[C@@H]2S1; barrier 237 ± 3 kJ/mol   ΔE = 22 ± 3 kJ/mol
2. O=C(O)C[C@@H]1C[C@H]2CC[C@@H]1S2; barrier 244 ± 9 kJ/mol   ΔE = -46 ± 3 kJ/mol
3. C=C(O)O[C@H]1C=C[C@@H](S)CC1; barrier 252 ± 3 kJ/mol   ΔE = 144 ± 3 kJ/mol
4. OC(O)=C[C@@H]1C=CCC[C@@H]1S; barrier 319 ± 3 kJ/mol   ΔE = 108 ± 3 kJ/mol
5. C[C@@H]1C=CCC[C@@H]1S.O=C=O; barrier 327 ± 3 kJ/mol   ΔE = -21 ± 3 kJ/mol
6. O.O=C=C[C@@H]1C=CCC[C@@H]1S; barrier 347 ± 3 kJ/mol   ΔE = 157 ± 3 kJ/mol